Calculated reactions, lowest barriers found (gas phase, electronic energies; products apart; closed-shell steps only; machine-learned potential, ±3 kJ/mol)

product, barrier, reaction energy (kJ/mol)

# CO[C@@H](C)[C@@H]1[SiH2]OCC[C@H]1F
C/C=C\C(F)CCO[SiH2]OC	151	-46
COC(C)/C=C\CCO[SiH2]F	186	-108
COC(C)C1=CCCO[SiH2]1.F	241	52
C=C[C@@H]1[SiH2]OCC[C@H]1F.CO	308	79
CO[C@@H](C)[C@H]([SiH3])[C@H](F)CC=O	343	175


# CC(CCCN)P(C)(C)=O
C=P(C)(O)C(C)CCCN	239	153
CC(CCCN)=P(C)(C)O	251	170
CC1CCC(N)P1(C)(C)O	276	159
C=CCN.CC=P(C)(C)O	342	260
C=N.CCC(C)P(C)(C)=O	433	88
CC1CC(CN)O[PH]1(C)C	472	179